Calculated reactions, lowest barriers found (gas phase, no zero-point energy; products apart; closed-shell steps only; machine-learned potential)

Start: C#CC(CN)C(C)=S
* C=C=CC(C)=S.C=N, barrier 41 ± 1 kcal/mol, ΔE +17 ± 1 kcal/mol
* C#C/C(CN)=C(/C)S, barrier 58 ± 1 kcal/mol, ΔE -1 ± 1 kcal/mol
* C#CC(CN)C(=C)S, barrier 61 ± 1 kcal/mol, ΔE +4 ± 1 kcal/mol
Start: CC(C)OC=C=NO
* C=CC.O=C/C=N/O, barrier 45 ± 1 kcal/mol, ΔE -8 ± 1 kcal/mol
* CC(C)O/C=C/N=O, barrier 48 ± 1 kcal/mol, ΔE -10 ± 1 kcal/mol
* C=CC.O=C/C=N\O, barrier 48 ± 1 kcal/mol, ΔE -5 ± 1 kcal/mol
* C#CNO.CC(C)=O, barrier 59 ± 1 kcal/mol, ΔE +18 ± 1 kcal/mol
Start: N#C[SiH2]CCO
* C=C.N#C[SiH2]O, barrier 36 ± 1 kcal/mol, ΔE -7 ± 1 kcal/mol
* C=C[SiH2]C#N.O, barrier 64 ± 1 kcal/mol, ΔE +14 ± 1 kcal/mol
* N=C1OCC[SiH2]1, barrier 66 ± 1 kcal/mol, ΔE +11 ± 1 kcal/mol
* C=CO.N=C=[SiH2], barrier 86 ± 1 kcal/mol, ΔE +75 ± 1 kcal/mol
* C=O.C[SiH2]C#N, barrier 92 ± 1 kcal/mol, ΔE +17 ± 1 kcal/mol
Start: N#CC[SiH2]Cc1ccc(N)cc1
* NC1=C[C@H]2N=C=C[SiH2]C[C@@H]2C=C1, barrier 75 ± 1 kcal/mol, ΔE +54 ± 1 kcal/mol
* N#C[C@H]1[SiH2]CC2=CCC(N)=C[C@@H]21, barrier 78 ± 1 kcal/mol, ΔE +20 ± 1 kcal/mol
* NC1=C[C@H]2N=C3C[SiH2]CC2=C[C@H]13, barrier 89 ± 1 kcal/mol, ΔE +76 ± 1 kcal/mol
Start: CCOC(C#N)(CC)COC
* C=C.CCC(O)(C#N)COC, barrier 67 ± 1 kcal/mol, ΔE +16 ± 1 kcal/mol
* CC/C(C#N)=C\OC.CCO, barrier 70 ± 1 kcal/mol, ΔE +9 ± 1 kcal/mol
* CC[C@]1(COC)[C]N[C@H](C)O1, barrier 81 ± 1 kcal/mol, ΔE +27 ± 1 kcal/mol
* CCOC1(COC)CCC1=N, barrier 104 ± 1 kcal/mol, ΔE +20 ± 1 kcal/mol
Start: CC1C=NN1
* C/C=C/N=N, barrier 30 ± 1 kcal/mol, ΔE -9 ± 1 kcal/mol
* C#N.CC=N, barrier 39 ± 2 kcal/mol, ΔE -22 ± 1 kcal/mol
* CC1=[NH+][N-]C1, barrier 49 ± 1 kcal/mol, ΔE +25 ± 1 kcal/mol
Start: COC(C)COB(C)O
* C/C=C\OB(C)O.CO, barrier 74 ± 1 kcal/mol, ΔE +17 ± 1 kcal/mol
* C=CCOB(C)O.CO, barrier 75 ± 1 kcal/mol, ΔE +23 ± 1 kcal/mol
* C=C(C)OC.CB(O)O, barrier 77 ± 1 kcal/mol, ΔE +9 ± 1 kcal/mol
* C=O.CCCOB(C)O, barrier 88 ± 2 kcal/mol, ΔE +14 ± 1 kcal/mol
* CCC(OC)OB(C)O, barrier 93 ± 1 kcal/mol, ΔE -5 ± 1 kcal/mol
* C.CB(O)OCC(C)=O, barrier 114 ± 1 kcal/mol, ΔE -1 ± 1 kcal/mol
Start: CS[SiH2]CCC#N
* CS[SiH2]N=C1CC1, barrier 69 ± 1 kcal/mol, ΔE +28 ± 1 kcal/mol
* CSC1=N[SiH2]CC1, barrier 72 ± 1 kcal/mol, ΔE 0 ± 1 kcal/mol
* C=S.N#CCC[SiH3], barrier 76 ± 1 kcal/mol, ΔE +50 ± 1 kcal/mol
* CS[SiH]1CC[C]N1, barrier 76 ± 1 kcal/mol, ΔE +19 ± 1 kcal/mol
* CS[SiH]1CCC1=N, barrier 77 ± 1 kcal/mol, ΔE +17 ± 1 kcal/mol
* C=C=N.C=[SiH]SC, barrier 83 ± 1 kcal/mol, ΔE +67 ± 1 kcal/mol
* CS[SiH2]CC=C=N, barrier 92 ± 1 kcal/mol, ΔE +26 ± 1 kcal/mol
* C=C[SiH2]SC.[C-]#[NH+], barrier 102 ± 1 kcal/mol, ΔE +46 ± 1 kcal/mol
* CS[SiH2]C1CC1=N, barrier 106 ± 1 kcal/mol, ΔE +36 ± 1 kcal/mol
Start: CC1(C)C=CNSC1
* CC(C)(C=S)CC=N, barrier 64 ± 1 kcal/mol, ΔE +7 ± 1 kcal/mol
* CC/C(C)=C\C=[NH+]/[S-], barrier 71 ± 1 kcal/mol, ΔE +14 ± 1 kcal/mol
* C.CC1=CC=NSC1, barrier 79 ± 1 kcal/mol, ΔE +11 ± 1 kcal/mol
* CS/N=C\C=C(C)C, barrier 114 ± 1 kcal/mol, ΔE +9 ± 1 kcal/mol
Start: C[SiH2]Oc1ccccc1
* C[SiH2]C1C=CC=CC1=O, barrier 54 ± 1 kcal/mol, ΔE +37 ± 1 kcal/mol
* C[SiH]1OC12C=CCC=C2, barrier 73 ± 1 kcal/mol, ΔE +46 ± 1 kcal/mol
* C[SiH-][OH+]c1ccccc1, barrier 84 ± 1 kcal/mol, ΔE +66 ± 1 kcal/mol
* C[SiH2]OC1=C=CC=CC1, barrier 111 ± 1 kcal/mol, ΔE +76 ± 1 kcal/mol
Start: C=C(/C=N/C)C(Cl)CSN
* C[N-]/C=C(\C)C(Cl)C[S+]=N, barrier 51 ± 2 kcal/mol, ΔE +40 ± 2 kcal/mol
* C/N=C/[C@]1(C)NSC[C@@H]1Cl, barrier 55 ± 1 kcal/mol, ΔE -13 ± 1 kcal/mol
* C=N/C=C(\C)C(Cl)CSN, barrier 73 ± 1 kcal/mol, ΔE -3 ± 1 kcal/mol
* C=N/C=C(/C)C(Cl)CSN, barrier 87 ± 1 kcal/mol, ΔE -2 ± 1 kcal/mol
Start: CCC1CCC(=S)CC1=O
* CCC1CCC(S)=CC1=O, barrier 54 ± 1 kcal/mol, ΔE -3 ± 1 kcal/mol
* C[C@H]1[C@H]2CC[C@]1(S)CC2=O, barrier 62 ± 1 kcal/mol, ΔE -6 ± 1 kcal/mol
* C=C(S)CC(=O)C(=C)CC, barrier 66 ± 1 kcal/mol, ΔE +22 ± 1 kcal/mol
* CCC1=C(O)CC(=S)CC1, barrier 75 ± 1 kcal/mol, ΔE +10 ± 1 kcal/mol
* CC/C=C/CC(=S)CC=O, barrier 83 ± 1 kcal/mol, ΔE +27 ± 1 kcal/mol